Lowest calculated barriers found (electronic energies, gas phase; reactants and products apart; machine-learned potential)

product, reaction energy, barrier (kcal/mol)

From C=C1C(CC)=C(C)C1S
C=C=C(CC)/C(C)=C/S	9.7 ± 0.6	38.2 ± 0.6  (ring opening)
CCC1=C(C)[C@@H]2S[C@]12C	8.9 ± 0.6	46.0 ± 0.7
C=C=C(CC)/C(C)=C\S	9.8 ± 0.6	49.7 ± 0.6  (ring opening)
C=C(C=S)/C(=C/C)CC	-3.6 ± 0.6	65.7 ± 2.1
CCC1=C(CS)C=C1C	36.2 ± 0.6	65.8 ± 2.1  ([1,5] shift of a group)

From CCCC(=C=O)CN
C=N.CCCC#CO	51.6 ± 0.6	52.6 ± 0.6
NCC1(C=O)CCC1	1.6 ± 0.6	61.7 ± 2.1
CCCC1CNC1=O	-17.5 ± 0.6	64.5 ± 0.6
CCCC1(C=O)CN1	5.9 ± 0.6	66.4 ± 2.1
C=CC.NCC#CO	54.2 ± 0.6	71.2 ± 0.6  (loss of propene)

From O=C=CCC(F)F.c1ccncc1
O=C1[C@@H]2C=C[C@@H](N=C2)[C@H]1CC(F)F	-11.1 ± 0.9	36.9 ± 0.9  ([4+2] cycloaddition)
O=C1[C@@H](CC(F)F)[C@@H]2C=C[C@H]1N=C2	-10.5 ± 0.9	40.6 ± 0.9  ([4+2] cycloaddition)
O=C(/C=C/C(F)F)C1C=CN=CC1	5.7 ± 0.9	54.2 ± 0.9  (addition)

From CC(=C=O)CCl.CS
CS/C(O)=C(/C)CCl	-19.4 ± 0.6	25.8 ± 0.6  (addition)
CS/C(O)=C(\C)CCl	-18.3 ± 0.6	27.7 ± 0.6  (addition)
CSC(C)(C=O)CCl	-21.8 ± 0.6	48.0 ± 2.1  (addition)
CC(CCl)C(=O)CS	-29.7 ± 0.6	61.0 ± 0.6  (addition)
C/C(CCl)=C(\O)CS	-20.7 ± 0.6	71.5 ± 0.6  (addition)